Ring opening: 15 computed examples (gas phase, electronic energies; closed-shell steps only; from a machine-learned potential)

barrier, reaction energy in kcal/mol
- CC/C=C/CN1NO1 → CC/C=C/C[N+](=N)[O-]: 27.4 ± 2.1, -48.1 ± 0.6
- O=C(CO)N1CC=C1Cl → C=C/C(Cl)=N\C(=O)CO: 39.8 ± 0.6, -14.1 ± 0.6
- C[C@@H]1CS[C@H](P)O1 → CC(C[S-])/[O+]=C/P: 69.4 ± 2.1, 64.0 ± 2.1
- CC1=CSC1(C)OP → C/C(C=S)=C(/C)OP: 21.4 ± 0.6, -5.0 ± 0.6
- C[C@@H]1C=C2CCO[C@H]21 → C/C=C/C1=COCC1: 20.0 ± 0.3, -27.4 ± 0.3
- C#CN1C=NN1 → C#C/N=C/N=N: 16.4 ± 0.4, -26.5 ± 0.4
- NC1=C2CC1CCO2 → C=C1OCCC=C1N: 23.5 ± 0.6, -61.9 ± 0.6
- CC1=C(N)[C@@H](N)[C@H]1C → C/C=C(C)/C(N)=C\N: 38.9 ± 0.6, -2.8 ± 0.6
- C1#[PH]CC=C1 → C=CC=C=P: 9.1 ± 0.4, -26.9 ± 0.4
- O=C(CO)N1CC=C1Cl → C=C/C(Cl)=N/C(=O)CO: 34.5 ± 0.6, -14.9 ± 0.6
- NC1(C#CF)N=NS1 → N/C(C#CF)=N/N=S: 9.0 ± 0.6, -4.0 ± 0.6
- O=C1OC2=CCC12 → C=CC1=CC(=O)O1: 20.3 ± 0.3, -39.7 ± 0.3
- C=CC1(CC)SN1C → C=C[C-](CC)/[S+]=N\C: 47.2 ± 2.1, 8.9 ± 0.6
- C/C=C1/CC2CC=C12 → C=CC1=CC/C1=C/C: 23.5 ± 0.3, -31.6 ± 0.3
- CC/C=C/CN1NO1 → CC/C=C/C/N=[NH+]/[O-]: 28.6 ± 2.1, -38.6 ± 0.6